Lowest calculated barriers found (gas phase, electronic energies; reactants and products apart; closed-shell steps only; machine-learned potential)

**CCC(C)=C=C1CC1**

| product | reaction energy (kJ/mol) | barrier (kJ/mol) |
|---|---|---|
| C=C.CC#CC1CC1 | 70 ± 1 | 217 ± 2 |
| C=C(C#CCC)CC | -78 ± 1 | 259 ± 1 |
| C=CC#CC(C)CC | -71 ± 1 | 420 ± 8 |

**NCB(S)CN**

| product | reaction energy (kJ/mol) | barrier (kJ/mol) |
|---|---|---|
| C=[NH+][BH-](S)CN | 17 ± 2 | 238 ± 2 |
| CN.NCB=S | 58 ± 2 | 245 ± 2 |

**C=C(N)C(=N)N.N[C@@H]1[C@@H](O)[C@@H]1Cl**

| product | reaction energy (kJ/mol) | barrier (kJ/mol) |
|---|---|---|
| N=C(N)[C@H](N)CO[C@@H]1[C@@H](N)[C@H]1Cl | -34 ± 4 | 236 ± 4 |

**OC1OCCCC1(Cl)Cl**

| product | reaction energy (kJ/mol) | barrier (kJ/mol) |
|---|---|---|
| O=CC(Cl)(Cl)CCCO | 49 ± 3 | 205 ± 3 |
| Cl.OC1OCCC=C1Cl | 67 ± 3 | 218 ± 3 |
| O[C@@H](Cl)[C@]1(Cl)CCCO1 | -3 ± 3 | 242 ± 3 |
| Cl.OC1=C(Cl)CCCO1 | 50 ± 3 | 274 ± 3 |
| O[C@@H]1OCC[C@H](Cl)[C@@H]1Cl | -9 ± 3 | 325 ± 3 |
| O=COCCCC(Cl)Cl | -11 ± 3 | 335 ± 3 |
| C=CCC(Cl)(Cl)C(O)O | 47 ± 3 | 339 ± 3 |
| O[C@@H]1OCC[C@]1(Cl)CCl | -2 ± 3 | 373 ± 3 |
| CCCC(Cl)(Cl)C(=O)O | -48 ± 3 | 387 ± 9 |